Isomers by computed energy, kcal/mol (gas phase, electronic energies; best shapes found; from a machine-learned potential, ±0.5 kcal/mol)

O=C(O)C(O)[SiH2]P < O=C([SiH2]P)C(O)O < O=CC(O)(O)[SiH2]P < O[C@H]1O[C@]1(O)[SiH2]P < O/C(=[SiH]\P)C(O)O
0.0, 19.5, 21.9, 35.4, 44.3